Calculated reaction energies (gas phase, no zero-point energy; products apart; closed-shell steps only; machine-learned potential, ±0.7 kcal/mol)

From C=C(C)C(=O)OC(C)C
1. C=C(C)C(=O)O.C=CC; reaction energy 19 kcal/mol  (loss of propene)

From C=NNC(C)=C(CC)CC
1. C/C=C(/CC)C1(C)NN1C; reaction energy 12 kcal/mol
2. C#N.CCC(CC)=C(C)N; reaction energy -14 kcal/mol  (loss of hydrogen cyanide)
3. C.C=N/N=C(\C)C(=C)CC; reaction energy 9 kcal/mol  (loss of methane)